Isomers, calculated energies in kcal/mol (gas phase, no zero-point energy; best shapes found; ±0.7 kcal/mol)

C[C@H]1COC[C@]1(C)CBr  0.0
C[C@H]1COC[C@@]1(C)CBr  0.1
C=C(C)C(C)(CO)CBr  7.8
CC1(CBr)COC1(C)C  11.4

CC(=O)C[C@H](C)C(=N)[C@@H](C)Cl  0.0
C=C1C[C@H](C)[C@](N)([C@@H](C)Cl)O1  4.3
C=C(O)C[C@H](C)C(=N)[C@@H](C)Cl  12.2
C=C(O)CC(C)/C(N)=C(\C)Cl  15.0

N#CP(N)/C=C/S  0.0
N#C/C(S)=C\PN  7.7
N=C1C(S)=CP1N  9.6
N=C1C(=S)CP1N  14.1
N=C=C(S)/C=P/N  26.3
C=C(S)C(=N)P=N  26.7

CCC1(C)C=C(S)CO1  0.0
COC1(C)C=C(S)CC1  3.7
CCC(=S)/C=C(\C)OC  9.7
CCC(C)(C=C=S)OC  21.6

C/N=C1\C=C(O)OC1  0.0
C/N=C(\C=C=O)CO  9.8
OCC1=C=C(O)CN1  39.3
C=NC(=C=CO)CO  41.2
C/N=C(\C#CO)CO  41.8

O=C[C@H]1OC(Br)=NN[C@@H]1P  0.0
OCC1OC(Br)=NN=C1P  4.4
P[C@H]1N=N[C@]2(Br)OC[C@H]1O2  7.4
P[N+]1=C[C@H]2CO[C@@](Br)([N-]1)O2  17.1

C=C(CN)CC(=O)Br  0.0
C=C1CNC(O)(Br)C1  1.7
CC1(CC(=O)Br)CN1  9.9
C=C(/C=C(/O)Br)CN  20.2

CC(SCN)C(=O)SCO  0.0
C[C@H]1SCN[C@]1(O)SCO  2.2
C=N[C@](O)(SCO)[C@@H](C)S  19.1

C/C=C(\C)N(C)C(=N)NC  0.0
C=NC(N)N(C)/C(C)=C/C  17.9
C/C=C(\C)N(C)C1NN1C  45.5

COC(=O)C1CC(=O)NC1=O  0.0
COC(=O)C1=C(O)NC(=O)C1  8.1
CO/C(O)=C1\CC(=O)NC1=O  9.1
COC(=O)C1CC(O)=NC1=O  15.2
COC(=O)CCC(=O)N=C=O  15.3
COC(=O)C1CC(=O)N=C1O  16.8
COC(=O)C(C)C(=O)N=C=O  18.4
COC(=O)C(=C=O)CC(N)=O  23.8
COC(=O)C1C=C(O)NC1=O  25.5